Easiest reactions found, calculated (gas phase, electronic energies; products apart; closed-shell steps only; machine-learned potential, ±0.6 kcal/mol)

Start: C/N=C1\[C@H](F)[C@H](C)N1P

| product | barrier (kcal/mol) | reaction energy (kcal/mol) |
|---|---|---|
| C/C=C\F.CN=C=NP | 61.2 | 17.4 |
| C=CC(F)/C(=N/P)NC | 62.8 | -1.1 |